Reactions found by calculation (gas phase, no zero-point energy; reactants and products apart; machine-learned potential)

BC(=C)[C:1]#C[OH:2].N=C[C:3]#[C:4]CS → BC(=C)[C:1](=C=[O:2])/[C:4](CS)=[CH:3]/C=N (addition): broken O2–H5; formed C1–C4, H5–C3; barrier 0.81 ± 0.04 eV, energy change -3.13 ± 0.04 eV

BC(C#[C:2]O)=[CH2:1].N=[CH:3]C#CCS → BC(=C=[CH:2]O)[CH2:1][C:3](=N)C#CCS (addition): broken C3–H4; formed C1–C3, C2–H4; barrier 2.04 ± 0.04 eV, energy change -1.56 ± 0.04 eV

* * *

C=C1CC([NH2:1])=[C:2]=CC1Cl → C=C1CC(=[NH:1])[CH:2]=CC1Cl ([1,3] hydrogen shift): broken N1–H3; formed C2–H3; barrier 1.17 ± 0.03 eV, energy change -1.82 ± 0.03 eV

C=C1C(Cl)C=[C:2]=C(N)[CH2:1]1 → C=C1C(Cl)C=[CH:2]C(N)=[CH:1]1 ([1,3] hydrogen shift): broken C1–H3; formed C2–H3; barrier 2.73 ± 0.03 eV, energy change -1.88 ± 0.03 eV

* * *

CC1CCOC(C=[O:1])=[C:2]=N1 → CC1CCOC2=C[O:1][C:2]2=N1 (ring closure (ring of 4)): formed O1–C2; barrier 0.85 ± 0.03 eV, energy change -0.07 ± 0.03 eV

O=C[C:3]1=C=[N:4][CH:2]([CH3:1])CCO1 → O=C[CH:3](C#[N:4])OCC[CH:2]=[CH2:1] (rearrangement): broken C1–H5, C2–N4; formed C3–H5; barrier 1.57 ± 0.04 eV, energy change -0.73 ± 0.03 eV

CC1C[CH2:1][O:2]C(C=O)=[C:3]=N1 → CC1C[CH2:1][C:3](C(C=O)=[O:2])=N1 ([1,3] shift of a group): broken C1–O2; formed C1–C3; barrier 1.92 ± 0.09 eV, energy change -1.79 ± 0.03 eV

C[CH:1]1[CH2:2]COC(C=O)=C=[N:3]1 → C/[CH:1]=[CH:2]/COC(=C=[NH:3])C=O (rearrangement): broken C1–N3, C2–H4; formed N3–H4; barrier 2.62 ± 0.03 eV, energy change 0.08 ± 0.03 eV

CC1N=C=C(C=O)[O:3][CH2:2][CH2:1]1 → CC(N=C=C(C=O)[OH:3])[CH:1]=[CH2:2] (rearrangement): broken C1–H4, C2–O3; formed O3–H4; barrier 3.20 ± 0.03 eV, energy change -0.36 ± 0.03 eV

C[CH:1]1CCO[C:2]([CH:3]=O)=C=N1 → C[C:1]1=NC#[C:2]OCC1.O=[CH2:3] (loss of formaldehyde): broken C1–H4, C2–C3; formed C3–H4; barrier 3.83 ± 0.03 eV, energy change 2.53 ± 0.03 eV

* * *

CC(=[NH:1])[O:2][S:3]C=O → CC([NH:1][S:3]C=O)=[O:2] ([1,3] shift of a group): broken O2–S3; formed N1–S3; barrier 1.05 ± 0.02 eV, energy change -0.82 ± 0.02 eV

O(S[CH:3]=[O:4])C([CH3:1])=[NH:2] → O1S[CH:3]([OH:4])[NH:2]C1=[CH2:1] (rearrangement): broken C1–H5; formed N2–C3, O4–H5; barrier 2.21 ± 0.02 eV, energy change 0.52 ± 0.02 eV

* * *

C[Si@H]1O[C@@H:3](NO)[O:2][C@@H:1](C)[S:4]1 → C[CH:1]=[O:2].C[SiH](O/[CH:3]=[NH+]/O)[S-:4] (retro-[4+2] cycloaddition): broken C1–S4, O2–C3; barrier 1.27 ± 0.03 eV, energy change 1.20 ± 0.03 eV

C[C@@H]1O[C@H:1]([NH:2]O)[O:3][Si@H](C)S1 → C[C@H](O/[CH:1]=[N:2]\O)S[Si@@H](C)[OH:3] (rearrangement): broken C1–O3, N2–H4; formed O3–H4; barrier 1.81 ± 0.03 eV, energy change 0.05 ± 0.03 eV

C[C@@H]1O[C@H:1]([NH:2]O)[O:3][Si@H](C)S1 → C[C@H](O/[CH:1]=[N:2]/O)S[Si@@H](C)[OH:3] (rearrangement): broken C1–O3, N2–H4; formed O3–H4; barrier 1.93 ± 0.03 eV, energy change -0.11 ± 0.03 eV

* * *

CC(C(=[S:2])[CH:3]=S)=[NH:1] → C/C(=C1\[S:2][C:3]1=S)[NH2:1] (rearrangement): broken C3–H4; formed N1–H4, S2–C3; barrier 1.57 ± 0.09 eV, energy change 0.06 ± 0.02 eV

CC(=N)C(=[S:1])[CH:2]=S → CC(=N)C([SH:1])=[C:2]=S ([1,3] hydrogen shift): broken C2–H3; formed S1–H3; barrier 2.25 ± 0.09 eV, energy change -0.15 ± 0.02 eV

N=C(C(=S)[CH:2]=[S:3])[CH3:1] → N=C1C(=S)[CH2:2][S:3][CH2:1]1 (rearrangement): broken C1–H4; formed C1–S3, C2–H4; barrier 2.72 ± 0.09 eV, energy change -0.76 ± 0.02 eV